Reactions found by calculation (gas phase, electronic energies; relative to separate molecules; closed-shell steps only; machine-learned potential, ±0.7 kcal/mol)

CCC/[CH:1]=N\C(C)=C(\OC)[SH:2]>>CCC[CH2:1]/N=C(/C)C(OC)=[S:2]
broken S2-H3; formed C1-H3
Ea = 27 kcal/mol, energy change -14 kcal/mol

CC[CH2:1]/C=N\C(C)=[C:2](/S)OC>>CC/[CH:1]=C/N=C(/C)[CH:2](S)OC
broken C1-H3; formed C2-H3
Ea = 42 kcal/mol, energy change 0 kcal/mol

CC[CH2:1]/C=N\C(C)=[C:2](/S)OC>>CC/[CH:1]=C/N=C(\C)[CH:2](S)OC
broken C1-H3; formed C2-H3
Ea = 63 kcal/mol, energy change -1 kcal/mol

CCC/C=N\[C:1](C)=[C:2](/S)[O:3][CH3:4]>>CCC/C=N\[C@@:1]1(C)[C@:2](S)([CH3:4])[O:3]1
broken O3-C4; formed C1-O3, C2-C4
Ea = 69 kcal/mol, energy change -5 kcal/mol

F[B:5](F)F.O=C(C[CH:1]=[C:2]=[O:3])[CH3:4]>>O=C1C[CH2:1]/[C:2](=[O+:3]\[B-:5](F)(F)F)[CH2:4]1
broken C4-H6; formed C1-H6, C2-C4, O3-B5
Ea = 70 kcal/mol, energy change -30 kcal/mol

C#CC/[CH:1]=[CH:2]/N(C)C.[ClH:3]>>C#CC[CH2:1][CH:2](N(C)C)[Cl:3]
broken Cl3-H4; formed C1-H4, C2-Cl3
Ea = 4 kcal/mol, energy change -21 kcal/mol

CN(C)/C=C/C[C:1]#[CH:2].[ClH:3]>>CN(C)/C=C/C[C:1](=[CH2:2])[Cl:3]
broken Cl3-H4; formed C1-Cl3, C2-H4
Ea = 37 kcal/mol, energy change -32 kcal/mol

C#CC/[CH:1]=[CH:2]/N(C)C.[ClH:3]>>C#CC[CH:1]([CH2:2]N(C)C)[Cl:3]
broken Cl3-H4; formed C1-Cl3, C2-H4
Ea = 42 kcal/mol, energy change -14 kcal/mol

CN(C)/C=C/C[C:1]#[CH:2].[ClH:3]>>CN(C)/C=C/C/[CH:1]=[CH:2]/[Cl:3]
broken Cl3-H4; formed C1-H4, C2-Cl3
Ea = 44 kcal/mol, energy change -30 kcal/mol

CN(C)/[CH:2]=[CH:1]/C[C:3]#[CH:4].[ClH:5]>>CN(C)[CH2:2][CH:1]1C/[C:3]1=[CH:4]/[Cl:5]
broken Cl5-H6; formed C1-C3, C2-H6, C4-Cl5
Ea = 55 kcal/mol, energy change -9 kcal/mol